Isomers, calculated energies in kcal/mol (gas phase, no zero-point energy; best shapes found; ±0.6 kcal/mol)

CNC(C)(O)CC(N)=S < CNC(C)(O)CC(=N)S < CNC(C)(O)/C=C(/N)S
0.0, 12.0, 20.9

NCC1CCC=C(O)O1 < C[C@H]1C=C(CN)O[C@@H]1O < NCC(=O)CC/C=C/O < C=CC(O)OC(=C)CN
0.0, 1.4, 8.9, 24.5